Calculated relative energies of isomers, eV (electronic energies, gas phase; best shapes found)

| isomer | energy |
|---|---|
| CCC(NS)OC | 0.00 |
| CCC(S)NOC | 0.99 ± 0.02 |
| CCC([S-])[NH2+]OC | 2.03 ± 0.02 |

| isomer | energy |
|---|---|
| C=CN1CC(C)(N=C)CC1=C | 0.00 |
| C=CN1CC(C)=NCCC1=C | 0.07 ± 0.03 |
| C=C[N+]1=CC(C)(N=C)C[C-]1C | 1.59 ± 0.03 |

| isomer | energy |
|---|---|
| C#CN(N=C)C(=O)C(C)S | 0.00 |
| C=NN1[C]CSC(C)C1=O | 0.17 ± 0.03 |
| C=N[N+](=C=CS)/C([O-])=C/C | 1.81 ± 0.09 |
| C=C=[N+](N=C)/C([O-])=C(/C)S | 2.12 ± 0.09 |

| isomer | energy |
|---|---|
| CSSCc1ccc(C(F)(F)F)cc1 | 0.00 |
| FC(F)(F)C1=CCC2=CC1CSSC2 | 1.42 ± 0.04 |
| CSSC[C@]12[C@@H]3[C@H]1C(C(F)(F)F)=C[C@@H]32 | 3.18 ± 0.04 |
| CSSCC1=C=CC(C(F)(F)F)=CC1 | 3.30 ± 0.04 |

| isomer | energy |
|---|---|
| NC(C=O)CO | 0.00 |
| N/C(=C/O)CO | 0.40 ± 0.02 |
| N[C@@H]1CO[C@@H]1O | 0.52 ± 0.02 |

| isomer | energy |
|---|---|
| CSSCCC(C)=O | 0.00 |
| CSSC/C=C(/C)O | 0.38 ± 0.02 |
| C=C(O)CCSSC | 0.50 ± 0.02 |

| isomer | energy |
|---|---|
| C=CC(C)(C#CC)N=C | 0.00 |
| C=C=C1[C@@H](C)[C@]1(C)N=C | 0.61 ± 0.03 |
| C=CC1(C)C#CCCN1 | 0.94 ± 0.03 |
| C=C=C1N(C)C1(C)C=C | 1.01 ± 0.03 |

| isomer | energy |
|---|---|
| CC[Si](C)(C)SSC | 0.00 |
| CSSC[Si](C)(C)C | 0.60 ± 0.02 |
| CS(=S)C[Si](C)(C)C | 1.12 ± 0.02 |

| isomer | energy |
|---|---|
| OCCSSCc1cccs1 | 0.00 |
| O[C@@H]1CSSC[C@@H]2SC=C[C@@H]12 | 0.06 ± 0.03 |
| C=C1SC=CC1SSCCO | 0.73 ± 0.03 |

| isomer | energy |
|---|---|
| CS(=O)CSSCc1ccc(C#N)cc1 | 0.00 |
| C[S+](O)[CH-]SSCc1ccc(C#N)cc1 | 1.13 ± 0.05 |
| [CH2-][S+](O)CSSCc1ccc(C#N)cc1 | 1.46 ± 0.05 |
| CS(=O)C1SSCC2=CC1C(C#N)=CC2 | 1.66 ± 0.05 |